Calculated reactions, lowest barriers found (electronic energies, gas phase; products apart; closed-shell steps only; from a machine-learned potential, ±0.6 kcal/mol)

COC(C#N)(CO)ON

| product | barrier (kcal/mol) | reaction energy (kcal/mol) | kind |
|---|---|---|---|
| C=O.COC(=C=N)ON | 62 | 56 | loss of formaldehyde |
| COC(=C=N)CO.N=O | 62 | 58 |  |
| COC1(CO)[C]NNO1 | 81 | 48 |  |
| COC(C#N)(CO)[NH2+][O-] | 92 | 18 | [1,2] shift of a group |
| COC1(CO)ONC1=N | 94 | 9 |  |